Computed reactions and their energies (electronic energies, gas phase; products apart; from a machine-learned potential)

reactant: CC1=CN/C1=C/NO
product: CC(=C=CNO)C=N
reaction energy: -7.5 ± 0.6 kcal/mol

reactant: CC1=CN/C1=C/NO
product: CC1=CNC1/C=N/O
reaction energy: -13.9 ± 0.6 kcal/mol

reactant: CC1=CN/C1=C/NO
product: CC1=C(/C=[NH+]\O)[N-]C1
reaction energy: 46.5 ± 2.1 kcal/mol

reactant: CC1=CN/C1=C/NO
product: CC1=CN=C1CNO
reaction energy: 23.1 ± 0.6 kcal/mol

reactant: CC1=CN/C1=C/NO
product: CC1=C[NH+]=C1CN[O-]
reaction energy: 32.1 ± 2.1 kcal/mol

reactant: CC1=CN/C1=C/NO
product: CC1=CNC1=C=N.O
reaction energy: -14.0 ± 0.6 kcal/mol

---

reactant: C=NCOCN(C)C=O
product: C=NC.CN(C=O)C=O
reaction energy: -2.1 ± 0.6 kcal/mol

reactant: C=NCOCN(C)C=O
product: CN1COC=NCC1O
reaction energy: 0.5 ± 0.6 kcal/mol

reactant: C=NCOCN(C)C=O
product: C=NC=O.CN(C)C=O
reaction energy: 3.9 ± 0.6 kcal/mol

reactant: C=NCOCN(C)C=O
product: C=N[C@H]1OCN(C)[C@@H]1O
reaction energy: 6.0 ± 0.6 kcal/mol

reactant: C=NCOCN(C)C=O
product: C=NCO/C=N\C.C=O
reaction energy: 34.2 ± 0.6 kcal/mol

reactant: C=NCOCN(C)C=O
product: O=CN1CCNCOC1
reaction energy: -16.5 ± 0.6 kcal/mol

---

reactant: C=CC(C)(CN)CC(C)=N
product: C/C=C(\C)CC(C)=N.C=N
reaction energy: 17.7 ± 0.7 kcal/mol

reactant: C=CC(C)(CN)CC(C)=N
product: CC1=CC(C)(CN)CCN1
reaction energy: -16.5 ± 0.7 kcal/mol

reactant: C=CC(C)(CN)CC(C)=N
product: CC1=N[C@H](C)[C@@](C)(CN)C1
reaction energy: -20.8 ± 0.7 kcal/mol

reactant: C=CC(C)(CN)CC(C)=N
product: C=CC(C)CC(C)=N.C=N
reaction energy: 21.5 ± 0.7 kcal/mol